Calculated reactions (gas phase, no zero-point energy; products apart; ±0.6 kcal/mol)

FC(=[C:2]=C[CH3:1])[C:3](F)=[S:4]>>FC1=[C:2](C=[CH2:1])[C:3]1(F)[SH:4]
broken C1-H5; formed C2-C3, S4-H5
ΔE +23.7 kcal/mol, Ea = 53.1 kcal/mol

FC(C(F)=[S:4])=[C:3]=[CH:2][CH3:1]>>FC1=C(F)[S:4][C@H:2]2[CH2:1][C@@H:3]12
broken C1-H5; formed C1-C3, C2-S4, C3-H5
ΔE -9.4 kcal/mol, Ea = 53.3 kcal/mol

FC(=S)C(F)=[C:2]=C[CH3:1]>>FC(=S)/C(F)=[CH:2]\C=[CH2:1]
broken C1-H3; formed C2-H3
ΔE -14.8 kcal/mol, Ea = 66.8 kcal/mol

CC=C=C(F)[C:1]([F:2])=[S:3]>>CC=C=C(F)[C:1][S:3][F:2]
broken C1-F2; formed F2-S3
ΔE +32.1 kcal/mol, Ea = 68.6 kcal/mol

FC(=S)[C:2](=C=C[CH3:1])[F:3]>>FC(=S)[C:2]#CC=[CH2:1].[FH:3]
broken C1-H4, C2-F3; formed F3-H4
ΔE +10.5 kcal/mol, Ea = 74.1 kcal/mol

FC(=C=[CH:2][CH3:1])C(F)=[S:3]>>F/C(C#[CH:2])=C(\F)[S:3][CH3:1]
broken C1-C2; formed C1-S3
ΔE +13.3 kcal/mol, Ea = 77.7 kcal/mol

CC[C:1](=[O:2])[CH:3](N)[F:4]>>CC[C@@:1]1([F:4])[O:2][C@@H:3]1N
broken C3-F4; formed C1-F4, O2-C3
ΔE +17.3 kcal/mol, Ea = 39.2 kcal/mol

CCC(=O)[CH:1]([NH2:2])[F:3]>>CCC(=O)[CH:1]=[NH:2].[FH:3]
broken C1-F3, N2-H4; formed F3-H4
ΔE +14.3 kcal/mol, Ea = 46.2 kcal/mol

C[CH2:1]C(=O)[CH:2](N)[F:3]>>C/[CH:1]=C(/[O-])[CH:2]=[NH2+].[FH:3]
broken C1-H4, C2-F3; formed F3-H4
ΔE +39.5 kcal/mol, Ea = 51.0 kcal/mol

C[CH2:1]C(C(N)F)=[O:2]>>C/[CH:1]=C(\C(N)F)[OH:2]
broken C1-H3; formed O2-H3
ΔE +11.3 kcal/mol, Ea = 72.1 kcal/mol

CCC(=[O:1])[CH:2](N)F>>CC/C([OH:1])=[C:2](/N)F
broken C2-H3; formed O1-H3
ΔE +11.3 kcal/mol, Ea = 75.2 kcal/mol